Computed activation energies (electronic energies, gas phase; relative to separate molecules)

product, barrier (kcal/mol)

CN(C)/C=C/C#N.P
CN(C)/C=C/C(=N)P	48.9 ± 0.6  (addition)
CN(C)C(P)CC#N	51.3 ± 2.1  (addition)
C[NH+](C)[CH-]C(P)C#N	54.8 ± 0.6  (addition)
CN(C)C(P)C=C=N	55.0 ± 0.6  (addition)


C=C(C)/C=C/C#N.P
CC(C)=CC(P)C#N	33.6 ± 2.1  (addition)
C/C(=C/CC#N)CP	40.1 ± 0.6  (addition)
C=C(C)/C=C/C(=N)P	55.1 ± 0.6  (addition)
C=C(C)C(P)C=C=N	58.1 ± 0.6  (addition)


CS(=O)/C=C\C#N.P
C[S+](O)[CH-]C(P)C#N	37.8 ± 0.6  (addition)
C[S+]([CH-]CC#N)OP	57.3 ± 0.6  (addition)


N#C/C=C/CC(=O)O.P
N#CCC(P)CC(=O)O	42.7 ± 0.6  (addition)
N=C(P)/C=C/CC(=O)O	53.1 ± 0.6  (addition)
N=C=CC(P)CC(=O)O	58.1 ± 0.6  (addition)


N#C/C=C\C1CO1.O=P(O)(O)O
N#C/C=C\C(CO)OP(=O)(O)O	35.5 ± 0.8
N#CC[C@H](OP(=O)(O)O)[C@H]1CO1	48.5 ± 0.9  (addition)
OP(O)(O)(O)N=C=C=CC1CO1	54.3 ± 0.9  (addition)


C=CC#N.c1ccncc1
N#C[C@H]1C[C@H]2C=C[C@@H]1C=N2	27.1 ± 0.7  ([4+2] cycloaddition)
C=CC1=N[C@H]2C=C[C@@H]1C=N2	41.8 ± 0.7  ([4+2] cycloaddition)
N#CC1CN2C=CC1C=C2	42.8 ± 0.7  ([4+2] cycloaddition)
N#C/C=C/C1C=CCN=C1	54.5 ± 0.8  (addition)
C=C=C=NC1C=CC=CN1	54.5 ± 0.7  (addition)
C=CC1=NC2C=CN1C=C2	55.5 ± 0.7  ([4+2] cycloaddition)
C1=CC[C@H]2C=NC=C[C@H]2N=1	56.6 ± 0.8  ([4+2] cycloaddition)
C1=CC[C@H]2N=CC=C[C@H]2N=1	57.1 ± 0.7  ([4+2] cycloaddition)
C=C(C#N)C1C=CCC=N1	58.0 ± 0.7  (addition)
C1=CC[C@H]2C=CC=N[C@H]2N=1	58.3 ± 0.7  ([4+2] cycloaddition)
C1=CC[C@H]2C=CN=C[C@H]2N=1	59.1 ± 0.7  ([4+2] cycloaddition)
C=C(C#N)C1C=CCN=C1	60.0 ± 0.7  (addition)
C=C=C=NC1C=CN=CC1	72.2 ± 0.7  (addition)


N#C/C=C/CC(=O)O.c1ccncc1
O=C(O)C/C=C/C1=N[C@H]2C=C[C@@H]1C=N2	41.7 ± 1.0  ([4+2] cycloaddition)
O=C(O)C[C@H]1C=C=N[C@@H]2C=CN=C[C@@H]21	61.0 ± 1.0  ([4+2] cycloaddition)


N#C/C=C/CN.c1ccncc1
N#C[C@H]1[C@H]2C=C[C@H](N=C2)[C@@H]1CN	27.9 ± 0.9  ([4+2] cycloaddition)
N#C[C@H](/C=C\N)[C@H]1C=CC=CN1	34.9 ± 0.9  (addition)
NC[C@H]1C=C=N[C@H]2C=CN=C[C@@H]12	59.3 ± 0.9  ([4+2] cycloaddition)
NCC=C=C=NC1C=CN=CC1	71.7 ± 0.8  (addition)